Computed reactant, transition state and product (gas phase, electronic energies; ±2 kJ/mol)

O=CCC(=O)OC(=O)Cc1ccco1 → O=C(O)Cc1ccco1.O=C=CC=O

Start (Å)
C -2.11 1.00 -1.08
C -2.26 -0.18 -0.16
O -3.15 -0.97 -0.18
O -1.21 -0.42 0.72
C -0.59 0.61 1.37
O -1.03 1.73 1.43
C 0.69 0.15 2.01
C -3.10 0.95 -2.22
O -2.81 1.32 -3.33
C 1.65 -0.43 1.03
C 2.55 0.12 0.17
C 3.18 -0.97 -0.50
C 2.62 -2.09 -0.00
O 1.68 -1.79 0.93
H -1.10 1.05 -1.47
H -2.29 1.91 -0.50
H 1.12 1.01 2.51
H 0.46 -0.61 2.76
H -4.11 0.59 -1.98
H 2.74 1.18 0.04
H 3.95 -0.92 -1.25
H 2.76 -3.14 -0.19

Saddle point (Å), 132 kJ/mol above the start
C -2.36 1.08 -1.34
C -2.23 -0.25 -0.87
O -2.86 -1.22 -0.69
O -0.75 -0.35 -0.16
C -0.50 0.53 0.73
O -1.19 1.58 0.89
C 0.66 0.31 1.65
C -3.66 1.47 -1.90
O -3.82 2.45 -2.60
C 1.75 -0.50 1.05
C 2.91 -0.17 0.43
C 3.53 -1.40 0.05
C 2.70 -2.38 0.47
O 1.61 -1.85 1.09
H -1.48 1.51 -1.80
H -1.94 1.57 -0.01
H 1.03 1.28 1.96
H 0.26 -0.20 2.53
H -4.51 0.83 -1.61
H 3.28 0.83 0.27
H 4.47 -1.53 -0.47
H 2.73 -3.45 0.42

Product (Å), 50 kJ/mol from the start
C -2.96 0.85 -1.82
C -2.92 -0.44 -1.48
O -2.96 -1.54 -1.18
O -0.28 -0.05 -0.49
C -0.22 0.55 0.55
O -1.19 1.37 0.98
C 0.92 0.51 1.53
C -4.24 1.52 -1.96
O -4.36 2.68 -2.30
C 2.01 -0.40 1.14
C 3.25 -0.21 0.61
C 3.82 -1.51 0.42
C 2.88 -2.39 0.85
O 1.77 -1.73 1.29
H -2.03 1.33 -2.09
H -1.89 1.37 0.31
H 1.31 1.53 1.63
H 0.51 0.24 2.51
H -5.13 0.91 -1.72
H 3.70 0.75 0.39
H 4.79 -1.75 0.03
H 2.85 -3.46 0.90

Bond lengths, start to saddle to product (Å; atoms in order): C1–H16 1.09, 1.48, 2.44; C2–O4 1.39, 1.65, 2.85; O6–H16 2.32, 1.17, 0.97


CC(=N)OC(=O)CO → CC#N.O=C(O)CO

Start (Å)
C 1.32 1.58 -1.53
C 0.18 0.65 -1.30
N -0.68 0.34 -2.16
O 0.25 0.20 0.04
C -0.64 -0.64 0.58
O -1.60 -1.12 0.03
C -0.30 -0.94 2.02
O -1.23 -1.80 2.59
H 1.29 1.93 -2.56
H 1.26 2.42 -0.85
H 2.26 1.06 -1.35
H -1.37 -0.30 -1.80
H 0.70 -1.37 2.04
H -0.26 0.01 2.56
H -1.87 -2.02 1.90

Saddle point (Å), 91 kJ/mol above the start
C -1.30 -1.83 1.55
C 0.02 -1.31 1.22
N 1.20 -1.31 1.35
O -0.54 0.02 -0.05
C 0.42 0.67 -0.53
O 1.64 0.50 -0.24
C 0.10 1.75 -1.54
O 1.25 2.41 -2.00
H -1.92 -1.03 1.95
H -1.77 -2.21 0.64
H -1.19 -2.63 2.28
H 1.65 -0.49 0.65
H -0.43 1.28 -2.37
H -0.58 2.46 -1.06
H 2.00 1.99 -1.55

Product (Å), -25 kJ/mol from the start
C -1.16 -2.15 1.85
C 0.24 -1.80 1.69
N 1.35 -1.51 1.54
O -0.75 0.24 -0.27
C 0.20 0.84 -0.71
O 1.47 0.62 -0.37
C 0.06 1.95 -1.73
O 1.27 2.55 -2.13
H -1.71 -1.28 2.19
H -1.57 -2.45 0.89
H -1.26 -2.96 2.57
H 1.51 -0.10 0.29
H -0.46 1.52 -2.59
H -0.60 2.70 -1.28
H 1.98 2.11 -1.66

Bond lengths, start to saddle to product (Å; atoms in order): C2–O4 1.42, 1.93, 2.99; N3–H12 1.01, 1.17, 1.89; O6–H12 2.02, 1.33, 0.98